Loss of methanol: 6 computed examples (electronic energies, gas phase; products apart; closed-shell steps only; machine-learned potential, ±0.6 kcal/mol)

reaction energy in kcal/mol
CCCC(=N)COC>>CO.N=C1CCCC1  0
CON(C)C(C)(O)O>>C=NC(C)(O)O.CO  -16
COC(N)SC#CCO>>CO.N=CSC#CCO  +16
COC1CNNC1>>C1NN2CC12.CO  +48
COC(N)(S)/C=C/N>>CO.N/C=C/C(N)=S  -5
CO[C@@]1(C)NCC[C@@H]1C>>CC1=NCCC1C.CO  +9